Isomers, calculated energies in kJ/mol (gas phase, electronic energies; best shapes found)

| isomer | energy |
|---|---|
| C=C(C)C1=NOC1(Cl)Br | 0 |
| C=C(C)/C(N=O)=C(/Cl)Br | 43 ± 3 |
| CC1=C(N=O)C(Cl)(Br)C1 | 46 ± 9 |

| isomer | energy |
|---|---|
| O=C1C=C(CO)C([O-])=CC1F | 0 |
| O=C1C=CC([O-])(F)C=C1CO | 7 ± 3 |
| O=C1C=CC([O-])=C(CO)C1F | 10 ± 3 |

| isomer | energy |
|---|---|
| C/C=C1/CC(CC)C(=S)S1 | 0 |
| C=C1S/C(=C\CC)SC1C | 42 ± 3 |
| C=CC(=S)CC(C=S)CC | 122 ± 3 |
| C/C=C(\S)CC(=C=S)CC | 129 ± 3 |
| CCC1=[S+]C([S-])=C(CC)C1 | 132 ± 9 |

| isomer | energy |
|---|---|
| ClC12CCCC1=NNC2 | 0 |
| C=C1CCCC1(Cl)N=N | 78 ± 3 |
| C#CCCC/C(Cl)=N\N | 166 ± 3 |

| isomer | energy |
|---|---|
| C=C(C)C(=S)/C=C(/C)F | 0 |
| C=C(C)C(=S)/C(C)=C\F | 16 ± 3 |
| C=C=CC(SF)=C(C)C | 129 ± 3 |
| C=C(C)C1(SF)C=C1C | 199 ± 3 |
| C[C-]1C[C@H]2[C@@]3(C)[S+](F)[C@@]123 | 342 ± 3 |

| isomer | energy |
|---|---|
| N#C/C(C=O)=C\N | 0 |
| [C-]#[N+]/C(C=O)=C\N | 102 ± 2 |
| N=C=C(C=N)C=O | 119 ± 2 |